[1,2] shift of a group: 10 computed examples (gas phase, electronic energies; closed-shell steps only)

(barrier, reaction energy; kJ/mol)
CC1(Br)CCNCS1 → C[C-]1CCNC[S+]1Br: 112 ± 2, 87 ± 2
CCO/N=C(\O)[SiH2]CC → CCON([C]O)[SiH2]CC: 140 ± 3, 92 ± 3
C/N=C1/CSNOC1=O → C/N=C1/CS[NH+]([O-])C1=O: 133 ± 3, 104 ± 3
CC(CO)C(C)(C)ON → CC(CO)C(C)(C)[NH2+][O-]: 262 ± 9, 51 ± 3
[BH3-][OH+]C(=O)Cc1ccc([N+](=O)[O-])cc1 → [BH3-][OH+]C(=O)Cc1ccc(ON=O)cc1: 271 ± 4, 6 ± 4
CC(=N)B(O)C#N → C[C]NB(O)C#N: 127 ± 2, 97 ± 2
CCC(C)(OC)PS → CCC(C)=[PH](S)OC: 257 ± 2, 52 ± 2
N=C=C1OC1(F)Cl → N=C1[C]OC1(F)Cl: 212 ± 2, 63 ± 2
O=C(Cl)N(O)PO → O=C(Cl)N=[PH](O)O: 222 ± 9, -273 ± 2
C=C1CNC1(F)PCl → C=C1CN[PH](Cl)=C1F: 174 ± 2, 22 ± 2